Isomers, calculated energies in kcal/mol (gas phase, no zero-point energy; best shapes found; from a machine-learned potential, ±0.6 kcal/mol)

CCC(=N)/C=N/CN  0.0
CCC(N)=C=NCN  17.6
NC[NH+]1[C-]=C(N)CC1  46.7

---

CC/C=N\C(O)NC  0.0
CCC(/C=N/C)NO  31.5
CCC(/C=N\C)NO  37.2
CCC(CNC)N=O  41.7
CC[C@@H]1[C@@H](NC)N1O  45.6